Calculated relative energies of isomers, kcal/mol (gas phase, electronic energies; best shapes found; ±0.6 kcal/mol)

CN[C@@]1(S)[C@H](N)OC1(C)C < C=C(C)[C@@](S)(NC)[C@H](N)O < CN1C(C)(C)[C@]1(S)[C@H](N)O < C=C(C)[C@@]([S-])([NH2+]C)[C@H](N)O
0, 1, 7, 9

C=CC(N)=C=C1OC1C < C#CC(N)=C=COCC < C=C=C(N)C#COCC
0, 6, 14

O=C(F)C[SiH]1CNSC1 < O/C(F)=C/[SiH]1CNSC1 < NC[SiH](C=S)/C=C(/O)F
0, 22, 32

N#CCC/C=C\CP < N#C[C@@H]1C[C@@H]1CCP < N=C=CC/C=C\CP < [C]1NPCC[C@H]2C[C@@H]12
0, 5, 27, 44

CB1CC=C(C)N1 < CC1C=CBN1C < C[BH-]1C=CC(C)=[NH+]1
0, 17, 23

CNP1CCC(=O)C1C < CNPC1CCCC1=O ≈ CC1PN(C)CCC1=O < C[C@@H]1C(=O)[C@@H](C)PN1C < C[C@@H]1PN(C)[C@H](C)C1=O < CNP1[C@@H](C)C(=O)[C@@H]1C < C=CC(=O)C(C)PNC
0, 5, 5, 6, 7, 11, 22

C=C1C=COCO1 < O=C1[C@H]2COC[C@@H]12 < C1=C2OCOCC12
0, 18, 55

NB1CCC=C(F)O1 < NB(F)CCC=C=O < NB1CCC1C(=O)F < N=BCCCC(=O)F < CCC(B=N)C(=O)F < NB1CC/C1=C(/O)F < N=BCC/C=C(/O)F < N/B=C/C/C=C(\O)F
0, 1, 26, 33, 35, 50, 57, 73

C/C(N)=C1/CCC1=S < C=C1SC(C)(N)C1=C < C=C(N)C(=C)C(C)=S < C=C(S)C(=C)C(C)=N < C=C(N)C(=C)C(=C)S
0, 5, 6, 7, 10

COC1=C(C)CC(F)N1C < C=C(C)/C(=N/C(C)F)OC < C=C=C(OC)N(C)C(C)F
0, 4, 32